Isomers by computed energy, kcal/mol (gas phase, no zero-point energy; best shapes found)

isomer,energy
C=C1OCC(C)=C1Cl,0.0
C=C/C(Cl)=C(/C)C=O,4.3 ± 0.6
CC(=O)CCC#CCl,23.2 ± 0.6
C=C=C(Cl)C(C)C=O,23.9 ± 0.6
C#C/C(Cl)=C(\C)CO,32.8 ± 0.6
C=C=C(Cl)C(=C)CO,33.4 ± 0.6
C=C=C=C(C)OCCl,42.1 ± 0.6
C=C=C(Cl)C1(C)CO1,43.1 ± 0.6
C=C(C)OCC#CCl,46.1 ± 0.6

isomer,energy
CC(Cl)C1=C(CN)SC1,0.0
C/C(=C(/[S-])C=[NH2+])C(C)Cl,0.0
C=C(C(=S)CN)C(C)Cl,0.5 ± 0.6
C[C@H](Cl)[C@]1(C)NCC1=S,4.3 ± 0.6

isomer,energy
C/N=C/C(C)(Cl)N=O,0.0
C/N=C/C(CCl)N=O,2.5 ± 0.6
C=N[C@H]1N(O)[C@]1(C)Cl,9.2 ± 0.6
C[N+]#CC(C)(Cl)N[O-],38.4 ± 2.1

isomer,energy
CC(Br)C(C)(C)S,0.0
CC(C)C(C)(S)Br,2.6 ± 0.5
C[C-]([SH+]Br)C(C)C,28.1 ± 0.5

isomer,energy
C=C(C)CSC=O,0.0
CC1(OC=S)CC1,19.2 ± 0.5
C[C@]12C[C@H]1[C@H](S)O2,34.7 ± 0.5

isomer,energy
C/N=C(/O)C(N)C=O,0.0
C/N=C(\O)C(N)C=O,0.5 ± 0.6
CN1OCC(N)=C1O,43.0 ± 0.6
C[NH+]1OCC(N)=C1[O-],55.2 ± 0.6